[R]C=C=O with aniline (addition): computed barriers for 5 substituents R (gas phase, no zero-point energy; relative to separate molecules; lowest routes found; from a machine-learned potential, ±0.9 kcal/mol)

R = chloro: Nc1ccccc1.O=C=CCl → O=C(CCl)Nc1ccccc1

barrier, kcal/mol
NC(=O)C=C=O.Nc1ccccc1 → NC(=O)CC(=O)Nc1ccccc1: 36
C=C=O.Nc1ccccc1 → CC(=O)Nc1ccccc1: 40
Nc1ccccc1.O=C=CCl → O=C(CCl)Nc1ccccc1: 30
Nc1ccccc1.O=C=COC(F)(F)F → O=C(COC(F)(F)F)Nc1ccccc1: 24
Nc1ccccc1.O=C=CCCO → O=C(CCCO)Nc1ccccc1: 39